Calculated reaction path (electronic energies, gas phase; machine-learned potential, ±0.6 kcal/mol)

CN(S)C1=CCC(Br)C1 → C/N=C1\C[C@@H](Br)C[C@H]1S ([1,3] shift of a group)

19
reactant, positions in Å
C -1.9 -1.3 1.0
N -1.1 -1.2 -0.2
S -0.7 -2.8 -0.9
C -0.1 -0.3 -0.2
C 1.2 -0.3 -0.7
C 1.9 1.0 -0.6
C 0.7 1.9 -0.4
Br 1.2 3.5 0.6
C -0.4 1.1 0.3
H -2.8 -2.0 0.8
H -2.3 -0.3 1.2
H -1.4 -1.6 1.8
H 0.2 -3.2 0.0
H 1.6 -1.2 -1.1
H 2.5 1.0 0.3
H 2.5 1.2 -1.4
H 0.4 2.3 -1.3
H -0.3 1.2 1.4
H -1.4 1.5 0.0

19
transition state, 50.5 kcal/mol above the reactant
C -2.3 -1.2 0.3
N -1.2 -1.3 -0.6
S 1.3 -2.8 1.4
C -0.3 -0.3 -0.5
C 0.9 -0.3 -1.2
C 1.7 0.9 -0.9
C 0.7 1.8 -0.2
Br 1.5 3.1 1.0
C -0.3 0.9 0.4
H -2.8 -2.2 0.3
H -3.0 -0.4 -0.1
H -2.1 -0.9 1.3
H 0.7 -1.8 2.0
H 1.2 -1.1 -1.9
H 2.5 0.6 -0.1
H 2.3 1.3 -1.7
H 0.3 2.4 -1.0
H -0.1 0.6 1.4
H -1.3 1.4 0.4

19
product, -13.4 kcal/mol relative to the reactant
C -2.0 -1.3 1.2
N -0.9 -1.5 0.2
S 1.7 -2.1 -1.2
C -0.3 -0.4 -0.1
C 0.9 -0.4 -1.1
C 1.7 0.7 -0.5
C 0.7 1.8 -0.3
Br 1.3 3.2 0.9
C -0.5 1.0 0.3
H -2.2 -2.2 1.7
H -3.0 -1.1 0.6
H -1.9 -0.5 1.9
H 0.7 -2.7 -0.6
H 0.5 -0.1 -2.1
H 2.2 0.4 0.4
H 2.5 1.0 -1.2
H 0.4 2.3 -1.2
H -0.6 1.1 1.4
H -1.5 1.4 -0.1

Changing bonds at start, saddle and product (Å; atoms numbered as listed): N2–S3 1.69, 3.52, 3.04; S3–C5 3.05, 3.68, 1.80


CC(C)(N)CC#N → C=C=N.CC(C)=N

17
reactant, positions in Å
C 0.2 1.0 1.2
C -0.2 -0.1 0.2
C -0.1 -1.5 0.8
N -1.6 0.1 -0.2
C 0.8 -0.1 -1.1
C 0.6 1.2 -1.8
N 0.5 2.2 -2.3
H -0.4 0.9 2.0
H 1.3 0.8 1.5
H 0.2 1.9 0.7
H 1.0 -1.7 1.1
H -0.4 -2.3 0.2
H -0.7 -1.5 1.7
H -1.7 1.0 -0.6
H -1.9 -0.6 -0.8
H 0.5 -0.9 -1.7
H 1.8 -0.2 -0.8

17
transition state, 54.0 kcal/mol above the reactant
C -0.7 1.4 0.3
C -0.1 0.1 0.8
C -1.1 -1.0 1.2
N 1.2 0.0 1.0
C 0.2 -0.6 -2.1
C 1.4 -0.0 -1.7
N 2.3 0.4 -1.1
H -1.0 2.0 1.2
H -1.5 1.2 -0.4
H 0.1 2.0 -0.2
H -1.8 -1.1 0.4
H -0.6 -1.9 1.4
H -1.6 -0.7 2.1
H 1.9 0.4 0.2
H 1.5 -0.9 1.4
H 0.2 -1.6 -2.3
H -0.5 0.0 -2.5

17
product, +36.7 kcal/mol relative to the reactant
C -1.2 0.2 0.2
C -0.3 -0.6 1.2
C -1.1 -1.2 2.3
N 0.9 -0.7 1.0
C 0.9 1.4 -3.2
C 1.6 1.0 -2.2
N 2.4 0.6 -1.3
H -1.6 1.0 0.7
H -2.0 -0.4 -0.2
H -0.6 0.5 -0.7
H -1.8 -2.0 1.9
H -0.4 -1.7 3.0
H -1.7 -0.5 2.8
H 1.9 0.1 -0.5
H 1.4 -1.2 1.8
H 0.7 0.8 -4.0
H 0.6 2.5 -3.2

Changing bonds at start, saddle and product (Å; atoms numbered as listed): C2–C5 1.55, 2.94, 4.93; N4–H14 1.01, 1.19, 1.96; N7–H14 3.03, 1.40, 1.03